Computed reactions, easiest found (electronic energies, gas phase; relative to separate molecules; products apart, ions in contact; closed-shell steps only)

reactant: CO/N=C1\COC1(C)NN
product: C=C(NN)/C(CO)=N/OC
reaction energy: -0.40 ± 0.03 eV
barrier: 1.91 ± 0.03 eV

reactant: CO/N=C1\COC1(C)NN
product: C/C(=[NH+]/N)OCC#N.C[O-]
reaction energy: 2.00 ± 0.09 eV
barrier: 2.35 ± 0.09 eV

reactant: CO/N=C1\COC1(C)NN
product: CONC1=C(C)OC1.N=N
reaction energy: 1.78 ± 0.03 eV
barrier: 2.66 ± 0.03 eV

reactant: CO/N=C1\COC1(C)NN
product: COCOC(C)(C#N)NN
reaction energy: -1.71 ± 0.03 eV
barrier: 3.07 ± 0.09 eV

reactant: C#C[SiH2]N.O=NSC1CN1
product: N[SiH]=C=CONSC1CN1
reaction energy: 0.25 ± 0.03 eV
barrier: 1.47 ± 0.03 eV

reactant: C#C[SiH2]N.O=NSC1CN1
product: C#C[SiH](N)N=O.SC1CN1
reaction energy: -0.06 ± 0.09 eV
barrier: 1.56 ± 0.03 eV

reactant: C#C[SiH2]N.O=NSC1CN1
product: N[SiH2]/C=C/N1CC1SN=O
reaction energy: -1.28 ± 0.03 eV
barrier: 1.95 ± 0.03 eV

reactant: C#C[SiH2]N.O=NSC1CN1
product: C=C([SiH2]N)N1CC1SN=O
reaction energy: -1.18 ± 0.03 eV
barrier: 2.36 ± 0.03 eV

reactant: C[C@H]1C[C@]1(C=O)CC=O
product: CCCC(=C=O)CC=O
reaction energy: -0.07 ± 0.02 eV
barrier: 2.37 ± 0.02 eV

reactant: C[C@H]1C[C@]1(C=O)CC=O
product: CC/C=C(\C=O)CC=O
reaction energy: -0.24 ± 0.02 eV
barrier: 2.54 ± 0.02 eV

reactant: C[C@H]1C[C@]1(C=O)CC=O
product: C=CC/C(=C/O)CC=O
reaction energy: 0.19 ± 0.02 eV
barrier: 2.82 ± 0.02 eV

reactant: C[C@H]1C[C@]1(C=O)CC=O
product: C=CCC(C=O)CC=O
reaction energy: -0.06 ± 0.02 eV
barrier: 3.00 ± 0.02 eV

reactant: C[C@H]1C[C@]1(C=O)CC=O
product: C[C@H]1C[C@]1(C=O)/C=C\O
reaction energy: 0.36 ± 0.02 eV
barrier: 3.13 ± 0.02 eV

reactant: C[C@H]1C[C@]1(C=O)CC=O
product: C=CO.CC1C=C1C=O
reaction energy: 2.61 ± 0.02 eV
barrier: 3.27 ± 0.02 eV

reactant: C1=C[SiH2]OCON=1
product: N#CC[SiH2]OC=O
reaction energy: -3.69 ± 0.02 eV
barrier: 0.52 ± 0.03 eV

reactant: C1=C[SiH2]OCON=1
product: N#CC1OCO[SiH2]1
reaction energy: -2.49 ± 0.02 eV
barrier: 0.56 ± 0.09 eV

reactant: C1=C[SiH2]OCON=1
product: C=O.N#CC1O[SiH2]1
reaction energy: -0.45 ± 0.02 eV
barrier: 1.64 ± 0.03 eV

reactant: C[C@H](O)C[C@@](C)(O)C(=O)Cl
product: CC(=O)CC(C)O.Cl.[C-]#[O+]
reaction energy: 0.59 ± 0.03 eV
barrier: 1.39 ± 0.03 eV

reactant: C[C@H](O)C[C@@](C)(O)C(=O)Cl
product: CC(C)(O)C(=O)Cl.CC=O
reaction energy: 0.62 ± 0.03 eV
barrier: 3.96 ± 0.03 eV

reactant: C[C@H](O)C[C@@](C)(O)C(=O)Cl
product: CC(=O)C(=O)Cl.CC(C)O
reaction energy: 0.80 ± 0.03 eV
barrier: 4.19 ± 0.03 eV

reactant: CNCC1C(=S)N1C
product: C=NC(C=S)CNC
reaction energy: -0.34 ± 0.02 eV
barrier: 2.37 ± 0.02 eV

reactant: CNCC1C(=S)N1C
product: C/N=C(\C=S)CNC
reaction energy: -0.47 ± 0.02 eV
barrier: 2.70 ± 0.09 eV

reactant: CC[C@H]1C[C@H]1CSC
product: CC/C=C/CCSC
reaction energy: -0.30 ± 0.02 eV
barrier: 3.05 ± 0.09 eV

reactant: CC[C@H]1C[C@H]1CSC
product: CC/C=C(/C)CSC
reaction energy: -0.43 ± 0.02 eV
barrier: 3.11 ± 0.09 eV

reactant: C=C1OC1(C)C.CCN(N)CCl
product: C=C(C(Cl)N(N)CC)C(C)(C)O
reaction energy: -1.45 ± 0.04 eV
barrier: 3.89 ± 0.04 eV

reactant: C[C@H]1[C@H](S)CCN1O
product: CC1=NCCC1S.O
reaction energy: -1.28 ± 0.02 eV
barrier: 2.45 ± 0.02 eV

reactant: C[C@H]1[C@H](S)CCN1O
product: CC1C=CCN1O.S
reaction energy: 0.94 ± 0.02 eV
barrier: 3.16 ± 0.03 eV

reactant: C[C@H]1[C@H](S)CCN1O
product: CCN(O)CCC=S
reaction energy: 0.71 ± 0.02 eV
barrier: 3.19 ± 0.02 eV

reactant: C[C@H]1[C@H](S)CCN1O
product: CC1=CCCN1O.S
reaction energy: 0.72 ± 0.02 eV
barrier: 3.31 ± 0.09 eV

reactant: C[C@H]1[C@H](S)CCN1O
product: CN1CC[C@@H](S)[C@H]1O
reaction energy: -1.27 ± 0.02 eV
barrier: 3.51 ± 0.03 eV

reactant: CC#CC1(O)CCO1
product: CC#CC(=O)CCO
reaction energy: -0.76 ± 0.01 eV
barrier: 1.69 ± 0.01 eV

reactant: CC#CC1(O)CCO1
product: CC1=C=C(O)CCO1
reaction energy: -0.09 ± 0.01 eV
barrier: 2.28 ± 0.01 eV

reactant: CC#CC1(O)CCO1
product: C=C(O)C#CC.C=O
reaction energy: 0.56 ± 0.01 eV
barrier: 2.29 ± 0.02 eV

reactant: CC#CC1(O)CCO1
product: C=C=C=C(O)CCO
reaction energy: 0.08 ± 0.01 eV
barrier: 2.55 ± 0.01 eV

reactant: CC#CC1(O)CCO1
product: CC=C=C(O)CC=O
reaction energy: -0.55 ± 0.01 eV
barrier: 2.62 ± 0.02 eV

reactant: CC#CC1(O)CCO1
product: C=C.CC#CC(=O)O
reaction energy: -0.32 ± 0.01 eV
barrier: 2.66 ± 0.01 eV

reactant: CC#CC1(O)CCO1
product: C#CC.O=C1CCO1
reaction energy: -0.12 ± 0.01 eV
barrier: 2.81 ± 0.01 eV

reactant: C=C1OC1(C)CC
product: CCC1(C)CC1=O
reaction energy: -0.18 ± 0.01 eV
barrier: 1.22 ± 0.09 eV

reactant: C=C1OC1(C)CC
product: C=C(O)/C(C)=C/C
reaction energy: -0.87 ± 0.01 eV
barrier: 2.10 ± 0.01 eV

reactant: C=C1OC1(C)CC
product: C=C(O)C(=C)CC
reaction energy: -0.79 ± 0.01 eV
barrier: 2.13 ± 0.01 eV

reactant: C=C1OC1(C)CC
product: C#CC(C)(O)CC
reaction energy: -0.01 ± 0.01 eV
barrier: 3.32 ± 0.01 eV

reactant: CCCCC1OC=NO1
product: CCCCC=O.N=C=O
reaction energy: -1.46 ± 0.03 eV
barrier: 1.85 ± 0.03 eV

reactant: CCCCC1OC=NO1
product: CCC/C=C/ONC=O
reaction energy: 0.58 ± 0.03 eV
barrier: 2.50 ± 0.03 eV

reactant: CCCCC1OC=NO1
product: CCCCC1O[C]NO1
reaction energy: 1.32 ± 0.03 eV
barrier: 2.77 ± 0.03 eV

reactant: CCCCC1OC=NO1
product: C=NOC(=O)CCCC
reaction energy: -0.24 ± 0.03 eV
barrier: 3.03 ± 0.03 eV